Calculated reactions, lowest barriers found (electronic energies, gas phase; reactants and products apart; closed-shell steps only; from a machine-learned potential)

product, barrier, reaction energy (kJ/mol)

Reactions of C#CC#C[C@@H]1NCO[C@@H]1O
C#CC=C=CNCOC=O	168 ± 3	-17 ± 3
C#CC#CC(C=O)NCO	183 ± 3	27 ± 3
C#CC=C=CC(O)OC=N	228 ± 3	-5 ± 3
C#C/C=C1/O[C@H]2OCN[C@@H]12	342 ± 3	-41 ± 3
C#C/C=C1\[C@H]2[C@@H](O)OCN12	384 ± 3	26 ± 3

---

Reactions of CC1SSC(N)=C1Cl
C/C=C(/Cl)C(N)=S=S	133 ± 2	42 ± 2  (ring opening)
C/C(S)=C(\Cl)C(N)=S	241 ± 2	9 ± 2
CC(=S)C(Cl)C(N)=S	268 ± 2	16 ± 2
CS/C=C(/Cl)C(N)=S	303 ± 9	45 ± 2
CC(SS)C(Cl)=C=N	308 ± 2	112 ± 2
Cc1ssc(=N)c1Cl.[H][H]	378 ± 2	99 ± 2  (loss of hydrogen)

---

Reactions of CC(Br)/C=C\F.CC12CN3[BH-]1[NH+]32
CC(Br)C(CF)[N+]12[BH-]3N1CC32C	204 ± 4	-98 ± 4  (addition)

---

Reactions of C=CC1=C=C(CCC)NCC1
C=CC(=C)C#CCCC.C=N	184 ± 3	72 ± 3  (retro-[4+2] cycloaddition)
C=C=C1[C-]=C(CCC)[NH2+]CC1	276 ± 3	210 ± 3  ([1,5] hydrogen shift)

---

Reactions of C=C(C)NC(C)CO
CC1COC(C)(C)N1	171 ± 2	-46 ± 2
CC(C)=NC(C)CO	269 ± 2	-10 ± 2  ([1,3] hydrogen shift)
C=C(C)NC(=C)C.O	326 ± 2	42 ± 2  (loss of water)
C=C(C)NCC.C=O	394 ± 2	90 ± 2  (loss of formaldehyde)
C=C(C)/N=C/C.CO	462 ± 2	96 ± 2  (loss of methanol)

---

Reactions of C1=NOC2=CC2O1
C#N.O=C=CC=O	89 ± 2	-335 ± 2  (loss of hydrogen cyanide)

---

Reactions of CCC(C)C/C=C\O
CCC(C)CC[C]O	269 ± 1	187 ± 1  ([1,2] hydrogen shift)
C=CCC.C=CCO	275 ± 1	126 ± 1
CCC(C)/C=C\C=O.[H][H]	275 ± 1	112 ± 1  (loss of hydrogen)

---

Reactions of CN1OC2=C(F)C2/C1=C/S
C/N=C1\C=C(F)C(=O)C1S	19 ± 3	-509 ± 3

---

Reactions of CC1=C(F)CNCN1
C=C(F)C(C)=N.C=N	216 ± 3	108 ± 2  (retro-[4+2] cycloaddition)
C=N/C(C)=C(/F)CN	245 ± 2	52 ± 2
C=NCC(F)C(C)=N	271 ± 2	32 ± 2
C=NC/C(F)=C(/C)N	275 ± 2	52 ± 2
CC1=NCNC=C1F.[H][H]	320 ± 3	108 ± 2  (loss of hydrogen)
C=C(F)C(C)NC=N	335 ± 3	0 ± 2

---

Reactions of CSCC(=O)F.[CH2-][S+](C)C
CSC.[CH2-]/[O+]=C(\F)CSC	235 ± 3	118 ± 3  (substitution at carbon)
[CH2-][S+](C)CC(O)(F)CSC	346 ± 3	-46 ± 3  (addition)

---

Reactions of C=C/C(=C\O)[C@@H]1[C@@H]2C[C@@H]21
C/C=C(\C=O)[C@@H]1[C@@H]2C[C@@H]21	106 ± 2	-34 ± 2  ([1,5] hydrogen shift)
C=C/C=C/C(C=C)=C/O	175 ± 2	-131 ± 2
C[C@@H]1/C(=C\O)[C@H]2[C@@H]3[C@H]2[C@@H]31	275 ± 9	-63 ± 2

---

Reactions of FC#CS.FCC1C=CC1
FC[C@@H]1CC[C@H]1C(F)=C=S	64 ± 3	-231 ± 3  (addition)
FC[C@H]1C[C@H](C(F)=C=S)C1	64 ± 3	-231 ± 3  (addition)
F/C=C(\S)C1C=C(CF)C1	137 ± 3	-248 ± 3  (addition)
F/C=C(\S)[C@@H]1C=C[C@H]1CF	143 ± 3	-247 ± 3  (addition)